Calculated reactions (gas phase, no zero-point energy; machine-learned potential)

reaction, barrier (kcal/mol)
C#CP(C)C(C)N >> C=C=PC.CC=N  41.7 ± 0.5
C#CP(C)C(C)N >> CP1#CCCC1N  80.7 ± 0.5
C[C@@H]1S[C@H]2CC=C1C2 >> C/C=C1\C[C@@H]2C[C@H]1S2  19.4 ± 2.1
C[C@@H]1S[C@H]2CC=C1C2 >> C[C@@H]1S[C@@H]2C[C@]13C[C@@H]23  54.9 ± 0.6
C[C@@H]1S[C@H]2CC=C1C2 >> C[C@@]12S[C@H]3C[C@@H]1[C@@H]2C3  78.7 ± 0.6